Addition, calculated barrier and reaction energy (electronic energies, gas phase; relative to separate molecules; closed-shell steps only; machine-learned potential)

barrier, reaction energy in kcal/mol
C=Cc1ccccc1.c1ccoc1>>C=CC1(c2ccco2)C=CCC=C1  63.1 ± 0.6  13.1 ± 0.5
C=Cc1ccco1.c1cc[nH]c1>>C=C[C@@H]1OC=C[C@H]1[C@@H]1C=CN=C1  57.6 ± 0.8  15.8 ± 0.8
BO.C=C[Si](C)(C)C>>C[Si](C)(C)CCBO  11.2 ± 0.6  -33.1 ± 0.6
C=CCO.C=P>>C=CCOPC  26.0 ± 0.5  -35.5 ± 0.4
C=Cc1cccs1.C=[N+](C)[O-]>>C=CC1=[S+]C=CC1CN(C)[O-]  22.6 ± 2.1  20.8 ± 2.2
C=COC=C=S.CCC(S)CO>>CC[C@@H](CO)S[C@H](C)OC=C=S  38.8 ± 0.8  -24.8 ± 0.8